[1,5] shift of a group, calculated (gas phase, no zero-point energy; closed-shell steps only; machine-learned potential)

reaction energy in kcal/mol
C=C(C)/C(C)=C1\CC1(C)F>>CC1=C(C)/C(=C(\C)F)CC1  -36.6 ± 0.7
CC(=C=S)[C@](C)(O)N1C[Si@@H]1C>>C=[N+]1[Si@H](C)C([S-])=C(C)[C@]1(C)O  -20.5 ± 0.8
C=C1C=C(C)C(Br)C(=N)C1>>CC1=CC(=N)CC(CBr)=C1  -2.6 ± 0.7
C=C/C=C(/CC)CO>>C=C(/C=C\CO)CC  +2.9 ± 0.3
C=C/C=C(/CCCCl)SN>>NC/C=C\C(=S)CCCCl  -2.3 ± 0.7
C=C/C(S)=C\C(C)C>>C/C=C\C(S)=C/CC  -0.9 ± 0.6